Calculated relative energies of isomers, eV (electronic energies, gas phase; best shapes found; ±0.02 eV)

| isomer | energy |
|---|---|
| C=NN[C@@H](F)[C@H](C)O | 0.00 |
| C/N=N/[C@@H](F)[C@H](C)O | 0.17 |
| CN/N=C(/F)C(C)O | 0.18 |

| isomer | energy |
|---|---|
| C/C([O-])=C\C(F)F | 0.00 |
| [CH2-]/C(O)=C\C(F)F | 1.18 |
| C/C(O)=[C-]\C(F)F | 1.67 |